Easiest reactions found, calculated (gas phase, no zero-point energy; products apart; from a machine-learned potential)

From C=C(COC)S[C@H](C)[C@@H](C)N
  C=C(C)S[C@H](C)[C@@H](C)N.C=O   ΔE = 8.5 ± 0.8 kcal/mol, activation energy 49.6 ± 0.8 kcal/mol  (loss of formaldehyde)
  C=CC(C)N.COCC(C)=S   ΔE = 21.2 ± 0.8 kcal/mol, activation energy 50.0 ± 0.8 kcal/mol
  COC[C@@]1(C)S[C@H](C)[C@@]1(C)N   ΔE = -10.7 ± 0.8 kcal/mol, activation energy 88.0 ± 0.8 kcal/mol
  C.C=C(COC)SC(C)C=N   ΔE = 16.8 ± 0.8 kcal/mol, activation energy 89.2 ± 2.1 kcal/mol  (loss of methane)